Calculated reactions, lowest barriers found (gas phase, no zero-point energy; reactants and products apart)

Start: CN(C)C1=NC(S)NC1

| product | barrier (kJ/mol) | reaction energy (kJ/mol) | kind |
|---|---|---|---|
| CN(C)C1=NC=NC1.S | 110 ± 3 | 24 ± 3 | loss of hydrogen sulfide |
| CN(C)C1=NC([S-])[NH2+]C1 | 127 ± 3 | 92 ± 3 | [1,3] hydrogen shift |
| CN(C)C1=[NH+]C([S-])NC1 | 134 ± 3 | 74 ± 3 | [1,3] hydrogen shift |
| CN(C)[C@@H]1CN[C@H]2SN21 | 320 ± 9 | 117 ± 3 |  |
| CN(C)[C-]1CNC(S)=[NH+]1 | 320 ± 3 | 196 ± 3 | [1,2] hydrogen shift |

* * *

Start: C[C@@H]1N[C@H]1NO.S=C=C1C2=[C-][S+]12

| product | barrier (kJ/mol) | reaction energy (kJ/mol) | kind |
|---|---|---|---|
| C[C@H]1[C@H](NO)N1/C=C1\SC1=C=S | 38 ± 4 | -355 ± 4 |  |